Isomers by computed energy, kJ/mol (gas phase, no zero-point energy; best shapes found)

| isomer | energy |
|---|---|
| CN/C=C(\S)C=S | 0 |
| CN/C(C=S)=C\S | 27 ± 2 |
| CN[C@@H]1C(=S)[C@@H]1S | 146 ± 2 |

| isomer | energy |
|---|---|
| NC1=C(O)CN=CC1 | 0 |
| NC1=CCN2CC12O | 80 ± 2 |
| [NH-]C1=C(O)C[NH+]=CC1 | 208 ± 9 |